Isomers by computed energy, kcal/mol (electronic energies, gas phase; best shapes found; from a machine-learned potential, ±0.4 kcal/mol)

CC(=S)CC=O < C=C(S)CC=O < C=C1CC(O)S1 < OC1CC(=S)C1 < OC1C=C(S)C1 < O[C@H]1C[C@@]12CS2
0.0, 3.9, 7.6, 13.2, 18.3, 27.7